Loss of propene, calculated barrier and reaction energy (electronic energies, gas phase; products apart; closed-shell steps only; ±0.03 eV)

(barrier, reaction energy; eV)
CC(CF)[Si](C)(C)C | C=CC.C[Si](C)(C)F | 1.70 | -1.11
CCCSCC#CF | C=CC.FC#CCS | 3.33 | 1.04
C=CC/C=C/CCl | C#CCCl.C=CC | 3.07 | 1.68
C=C(C)CN(C)OC(C)C | C=C(C)CN(C)O.C=CC | 3.12 | 0.92
CCC(C)OC(Cl)=C=O | C=CC.CC(=O)C(=O)Cl | 3.64 | -0.63
C=CC[C@@](C)(N[Si@@H](C)O)SC | C=CC.CS/C(C)=N/[SiH](C)O | 4.20 | 0.61